Calculated relative energies of isomers, kcal/mol (electronic energies, gas phase; best shapes found; machine-learned potential)

| isomer | energy |
|---|---|
| CCC1=C(C)CCCO1 | 0.0 |
| C=CCC(C)C(=O)CC | 2.5 ± 0.4 |
| CC/C=C(\C)CCC=O | 7.8 ± 0.4 |
| CC=C=C(C)CCCO | 28.9 ± 0.4 |

---

| isomer | energy |
|---|---|
| C=C1CC(=N)SC1C | 0.0 |
| C/C=C(/C)CN=C=S | 5.6 ± 0.6 |
| C=C(C)C(C)SC#N | 7.7 ± 0.6 |

---

| isomer | energy |
|---|---|
| C=CSSC(=O)OC | 0.0 |
| COC(=O)SCC=S | 1.1 ± 0.6 |
| CSC(=O)OCC=S | 1.8 ± 0.6 |
| COC(=S)OCC=S | 18.6 ± 0.6 |
| COC(=S)O/C=C/S | 19.9 ± 0.6 |
| COC1(S)OC=CS1 | 22.3 ± 0.6 |

---

| isomer | energy |
|---|---|
| C=C=CC1=C(C)N=C=CC1 | 0.0 |
| C#C/C=C1/CC=C=NC1C | 2.1 ± 0.7 |
| C#C[C@@H]1[C@@H]2C=C=N[C@@H](C)[C@H]12 | 10.0 ± 0.7 |
| C[C@@H]1N2C3=CC[C@]14C=C4[C@@H]32 | 54.1 ± 0.7 |

---

| isomer | energy |
|---|---|
| C[C@@H]1C=NN[C@H](C(C)(C)C)C1 | 0.0 |
| C[C@@H]1C=NN[C@@H](C(C)(C)C)C1 | 0.1 ± 0.8 |
| C[C@@H]1C=NN[C@H]1CC(C)(C)C | 1.1 ± 0.8 |
| CC(C=[N+]=[N-])CCC(C)(C)C | 16.9 ± 0.8 |
| C/C(=C\N=N)CCC(C)(C)C | 17.2 ± 0.8 |

---

| isomer | energy |
|---|---|
| CN(N)CC[SiH](N)O | 0.0 |
| CN(N)CC[SiH2]NO | 88.0 ± 0.6 |
| CC([SiH2]NO)N(C)N | 88.2 ± 0.6 |

---

| isomer | energy |
|---|---|
| CC1=N[C@@H]2CC[C@@]1(F)[C@@H]2F | 0.0 |
| C=C1N=C[C@@H](F)[C@]1(F)CC | 13.2 ± 0.7 |
| CCC1(F)C(F)=CN=C1C | 13.7 ± 0.7 |
| CCC1(F)C=CN=C1CF | 15.3 ± 0.7 |
| CCC1(F)C/C1=N/C=C/F | 53.1 ± 0.7 |

---

| isomer | energy |
|---|---|
| C=C(C)/C(Cl)=C/Br | 0.0 |
| CC1=C(Cl)C(Br)C1 | 2.2 ± 0.5 |
| CC1(Br)CC=C1Cl | 4.2 ± 0.5 |
| C/C(Cl)=C1\CC1Br | 17.6 ± 0.5 |
| CC1=C(Cl)C1CBr | 29.4 ± 0.5 |

---

| isomer | energy |
|---|---|
| CC1CNC(C2=CC2)=C1Br | 0.0 |
| CNC1=C=C(C)[C@@H]2C[C@]12Br | 19.4 ± 0.7 |
| CC#CC(Br)(NC)C1=CC1 | 32.8 ± 0.7 |

---

| isomer | energy |
|---|---|
| C=N/C=C(/C)Cl | 0.0 |
| C=N/C(C)=C\Cl | 1.5 ± 0.5 |
| CC1=CN1CCl | 49.8 ± 0.5 |